Calculated reaction energies (electronic energies, gas phase; relative to separate molecules; closed-shell steps only)

product, reaction energy (kcal/mol)

# CC(=O)C1NNC1=N
C/C(O)=C/NN=C=N	11 ± 1
C/C([O-])=C/NNC#[NH+]	51 ± 2  (ring opening)
CC(=O)C1=C(N)NN1	6 ± 1  ([1,3] hydrogen shift)
CC(=O)C(C#N)NN	-9 ± 1


# CC(N)CC=O.CC1=CC(F)S1
C=C1S[C@@H](F)[C@@H]1[C@H](O)C[C@H](C)N	-20 ± 1  (addition)